Calculated start, saddle point and product (gas phase, no zero-point energy; ±0.03 eV)

CC[C@@H]1C(C)=C(C)[C@H]1F → CC/C=C(C)/C(C)=C/F (ring opening)

Reactant (Å):
C -0.980 2.533 -0.865
C -0.649 1.780 0.418
C 0.484 0.786 0.236
C 0.175 -0.568 -0.396
C -0.443 -0.931 -1.697
C 0.620 -1.282 0.652
C 0.754 -2.726 0.970
C 0.902 -0.055 1.470
F 2.221 0.111 1.877
H -1.789 3.245 -0.708
H -1.283 1.852 -1.660
H -0.109 3.086 -1.218
H -0.369 2.496 1.194
H -1.534 1.252 0.782
H 1.358 1.275 -0.202
H 0.118 -0.503 -2.528
H -1.463 -0.549 -1.767
H -0.480 -2.012 -1.823
H 0.414 -3.343 0.141
H 0.167 -2.985 1.852
H 1.792 -2.980 1.185
H 0.277 0.093 2.353

Transition state (Å), 1.42 eV above it:
C -0.693 2.576 -1.346
C -0.727 1.964 0.057
C 0.275 0.856 0.216
C 0.005 -0.505 -0.110
C -0.997 -0.977 -1.116
C 0.721 -1.260 0.798
C 1.242 -2.659 0.716
C 0.895 -0.358 1.869
F 2.013 -0.443 2.640
H -1.402 3.399 -1.431
H -0.946 1.833 -2.101
H 0.301 2.959 -1.575
H -0.513 2.743 0.791
H -1.733 1.596 0.272
H 1.312 1.165 0.192
H -0.697 -0.725 -2.134
H -1.966 -0.506 -0.940
H -1.137 -2.055 -1.056
H 0.981 -3.108 -0.240
H 0.847 -3.286 1.515
H 2.328 -2.668 0.803
H 0.074 0.035 2.445

Product (Å), at 0.02 eV:
C -0.461 2.350 -1.843
C -0.924 2.037 -0.419
C 0.003 1.076 0.262
C -0.163 -0.254 0.333
C -1.340 -0.968 -0.286
C 0.834 -1.101 1.019
C 1.381 -2.323 0.327
C 1.220 -0.778 2.250
F 2.150 -1.510 2.898
H -1.107 3.090 -2.315
H -0.470 1.447 -2.452
H 0.557 2.737 -1.842
H -0.964 2.963 0.156
H -1.937 1.638 -0.448
H 0.915 1.492 0.675
H -1.257 -1.015 -1.372
H -2.275 -0.458 -0.053
H -1.418 -1.987 0.086
H 1.026 -2.377 -0.700
H 1.092 -3.239 0.841
H 2.469 -2.292 0.310
H 0.849 0.047 2.838

Bond lengths, start to saddle to product (Å; atoms in order): C3–C8 1.55, 2.14, 2.98